[R]CNC(=O)C(C)N: computed barriers against R (electronic energies, gas phase; products apart; closed-shell steps only; lowest routes found; ±0.03 eV)

R = phenoxy: CC(N)C(=O)NCOc1ccccc1 → CCN.O=C=NCOc1ccccc1

| R | barrier (eV) | reaction energy (eV) |
|---|---|---|
| H | 3.86 | +0.98 |
| allyl | 3.86 | +0.95 |
| carboxymethyl | 3.87 | +0.97 |
| isopropyl | 3.93 | +0.96 |
| phenoxy | 3.94 | +0.99 |
| carboxy | 3.94 | +1.02 |